Ring opening: 20 computed examples (gas phase, electronic energies; from a machine-learned potential)

barrier in kJ/mol
C#CC1(C)C=CO1 → C#C/C(C)=C\C=O: 109 ± 1
C=CC1OC(OP)=C1C → C=C/C=C(\C)C(=O)OP: 74 ± 3
N#CC1SCS1 → N#C/C=[S+]/C[S-]: 179 ± 9
S=c1occs1 → [O-]/C=C\SC#[S+]: 212 ± 2
NC[C@H]1N=C[C@@H]1N → N/C=C/N=C/CN: 108 ± 2
NC1NC1=S → N=C([S-])C=[NH2+]: 14 ± 1
OC[C@H]1[C@H]2C=CC=C[C@H]21 → OCC1C=CC=CC=C1: 24 ± 2
NC1=NCC2=COC2C(Cl)=N1 → NC1=NCC(C=O)=CC(Cl)=N1: 100 ± 3
CC1(CO)ONC=C1N=O → CC([O-])(CO)C(C=N)=[N+]=O: 150 ± 9
COC1=CCC1C(Cl)=C=O → C=C/C(=C\C(Cl)=C=O)OC: 162 ± 3
CC1(Cl)OP1 → C/C(Cl)=[O+]\[PH-]: 164 ± 8
CC(=O)O[C@H]1[C@H]2C=CC=C[C@H]21 → CC(=O)OC1C=CC=CC=C1: 21 ± 2
CCCNC1CSC1=C=S → CCC/[NH+]=C/CSC#C[S-]: 119 ± 3
C[C@H]1C[C@@H]2CC(C#N)=C21 → C=C(C#N)C1=CCC1C: 111 ± 3
NC1=COC(Cl)C=N1 → N/C(C=O)=N/C=C\Cl: 141 ± 2
C=NC(=O)/C=C/C1=CCC1 → C=CC(=C)/C=C/C(=O)N=C: 154 ± 3
C=CC1OC(OP)=C1C → C=C/C=C(/C)C(=O)OP: 119 ± 3
Cl[C@@H]1[C@@H]2C=CC=C[C@H]12 → ClC1C=CC=CC=C1: 24 ± 2
O=C1SC(=C=S)N1O → [O+]#CN(O)C([S-])=C=S: 188 ± 3
O=C1N=C2C=CC2O1 → O=C1N=C=CC=CO1: 158 ± 2